Computed barriers for different R in [R]C1C=CCC1 with methanethiol (addition) (gas phase, electronic energies; relative to separate molecules; lowest routes found; machine-learned potential, ±3 kJ/mol)

R = fluoro: CS.FC1C=CCC1 → CS[C@H]1CCC[C@@H]1F

barrier, kJ/mol
CS.[SiH3]C1C=CCC1 → CS[C@H]1CCC[C@@H]1[SiH3]: 175
CP(C)C1C=CCC1.CS → CS[C@H]1CCC[C@@H]1P(C)C: 178
C1=CC(C2CCC2)CC1.CS → CS[C@H]1CCC[C@@H]1C1CCC1: 182
CC(C)(C)C1C=CCC1.CS → CS[C@H]1CCC[C@@H]1C(C)(C)C: 186
CS.FC1C=CCC1 → CS[C@H]1CCC[C@@H]1F: 189
CS.FC(F)(F)OC1C=CCC1 → CS[C@H]1CCC[C@@H]1OC(F)(F)F: 191
C1=CCCC1.CS → CSC1CCCC1: 201
CS.ClC1C=CCC1 → CS[C@H]1CCC[C@@H]1Cl: 204